Computed reactions, easiest found (gas phase, electronic energies; products apart; closed-shell steps only; from a machine-learned potential)

reaction, barrier, reaction energy (kcal/mol)
C=CCCC(C=O)[Si](C)(C)C >> C[Si](C)(C)C1=COCCCC1  50 ± 1  -2 ± 1
C=CCCC(C=O)[Si](C)(C)C >> C=C1CC[C@H]([Si](C)(C)C)[C@H]1O  85 ± 1  -5 ± 1
C=CCCC(C=O)[Si](C)(C)C >> C=CCCCC=O.C=[Si](C)C  90 ± 1  54 ± 1
CN(C)C(C=O)COC(F)(F)F >> [CH]N(C)C(CO)COC(F)(F)F  64 ± 1  31 ± 1
CN(C)C(C=O)COC(F)(F)F >> C=NC.O/C=C\COC(F)(F)F  65 ± 1  19 ± 1
CN(C)C(C=O)COC(F)(F)F >> CN(C)/C(=C/O)COC(F)(F)F  70 ± 1  4 ± 1
CN(C)C(C=O)COC(F)(F)F >> CN(C)C(C=O)C=O.FC(F)F  109 ± 2  17 ± 1
C=CCC(C=O)c1ccc(C(F)(F)F)cc1 >> C=CCC1C=C(C(F)(F)F)C=C/C1=C/C=O  45 ± 1  25 ± 1
C=CCC(C=O)c1ccc(C(F)(F)F)cc1 >> C=C/C=C/C=O.FC(F)(F)c1ccccc1  82 ± 2  19 ± 1
O=CCC[SiH3] >> C1CO[SiH2]C1  48 ± 1  -34 ± 1
O=CCC[SiH3] >> [SiH3]OC1CC1  51 ± 1  -3 ± 1
O=CCC[SiH3] >> O/C=C/C[SiH3]  70 ± 1  8 ± 1
O=CCC[SiH3] >> C=CO.C=[SiH2]  73 ± 1  50 ± 1
O=CCC[SiH3] >> C=C[SiH3].C=O  80 ± 1  32 ± 1
O=CCC[SiH3] >> O=C1CC[SiH2]1.[H][H]  83 ± 1  33 ± 1
CC(S)C=O >> C[C@H]1S[C@H]1O  40 ± 1  7 ± 1
CC(S)C=O >> C[C@H]1S[C@@H]1O  40 ± 1  6 ± 1
CC(S)C=O >> CC1SC1=O.[H][H]  62 ± 1  32 ± 1
CC(S)C=O >> C[C@H]1O[C@@H]1S  66 ± 1  21 ± 1
CC(S)C=O >> C=CC=O.S  68 ± 2  20 ± 1
CC(S)C=O >> C/C(S)=C\O  72 ± 1  7 ± 1
CC(S)C=O >> C=O.CC=S  74 ± 2  30 ± 1
CC(S)C=O >> O=CCCS  94 ± 1  1 ± 1
CC#CCC(C=O)C1CCC1 >> C=C=CC.O=C=CC1CCC1  70 ± 1  26 ± 1
CC#CCC(C=O)C1CCC1 >> CC1=C=CC(C2CCC2)CO1  72 ± 1  22 ± 1
CC#CCC(C=O)C1CCC1 >> C=O.CC#CCC=C1CCC1  75 ± 1  32 ± 1
CC#CCC(C=O)C1CCC1 >> CC1=CCC(C2CCC2)=CO1  83 ± 1  -23 ± 1
CC#CCC(C=O)C1CCC1 >> CC#CC/C(=C\O)C1CCC1  83 ± 1  6 ± 1
CC#CCC(C=O)C1CCC1 >> CC1=C=C[C@H](C2CCC2)[C@@H]1O  84 ± 1  41 ± 2
NC(C=O)Cc1ccncc1 >> C=C1C=CN=CC1.N=CC=O  64 ± 1  52 ± 1
NC(C=O)Cc1ccncc1 >> N[C@]1(C=O)C[C@@]12C=CN=CC2  69 ± 2  34 ± 1
NC(C=O)Cc1ccncc1 >> O=C[C@H]1CC2=CC=NC[C@H]2N1  85 ± 1  23 ± 1
NC(C=O)Cc1ccncc1 >> Cc1ccncc1.N=CC=O  101 ± 1  20 ± 1
O=CC(CC1CCC1)c1ccco1 >> C=C1CCC1.O=C/C=C1\CC=CO1  64 ± 1  35 ± 1
O=CC(CC1CCC1)c1ccco1 >> C=C.C=CCC(C=O)c1ccco1  68 ± 2  23 ± 1
O=CC(CC1CCC1)c1ccco1 >> C1=CC2OCC(CC3CCC3)=C2O1  69 ± 1  28 ± 1
O=CC(CC1CCC1)c1ccco1 >> C=C[C@H](C)C[C@@H](C=O)c1ccco1  81 ± 2  -3 ± 1
O=CC(CC1CCC1)c1ccco1 >> O=CC=C=CC(C=O)CC1CCC1  90 ± 1  32 ± 1
O=CC(CC1CCC1)c1ccco1 >> O=C[C@H]1C[C@@H]2CC[C@@H]2[C@H]2C=C[C@H]1O2  91 ± 1  54 ± 1
CC#CC(C=O)CC1CC1 >> C=C=C1[C@H](O)[C@H]1CC1CC1  57 ± 1  30 ± 1
CC#CC(C=O)CC1CC1 >> Cc1cc(CC2CC2)co1  57 ± 1  -33 ± 1
CC#CC(C=O)CC1CC1 >> CC1=C=C(CC2CC2)CO1  61 ± 1  29 ± 1
CC#CC(C=O)CC1CC1 >> C=C1CC1.CC=C=CC=O  68 ± 1  33 ± 1
CC#CC(C=O)CC1CC1 >> CC#C/C(=C\O)CC1CC1  71 ± 1  1 ± 1
CC#CC(C=O)CC1CC1 >> C=CCCC(C)=C=CC=O  72 ± 1  -9 ± 1
N#CCC(C=O)C1CC1 >> C/C=C/C(C=O)CC#N  72 ± 2  -7 ± 1
N#CCC(C=O)C1CC1 >> C1=CC1.N#CC/C=C\O  76 ± 1  60 ± 1
N#CCC(C=O)C1CC1 >> C=C=N.O=CC=C1CC1  77 ± 1  57 ± 1
N#CCC(C=O)C1CC1 >> CC/C=C(\C=O)CC#N  77 ± 2  -8 ± 1
N#CCC(C=O)C1CC1 >> N=C=CC(C=O)C1CC1  94 ± 1  28 ± 1
N#CCC(C=O)C1CC1 >> N=C1CC1(C=O)C1CC1  96 ± 1  36 ± 1
CC(=O)CC(C=O)CNC(C)=O >> C=C(C=O)CC(C)=O.CC(N)=O  75 ± 1  20 ± 1
CC(=O)CC(C=O)CNC(C)=O >> C.CC(=O)CC(C=O)CN=C=O  91 ± 1  21 ± 1
CC(=O)CC(C=O)CNC(C)=O >> C=C=O.CC(=O)NCC(C)C=O  91 ± 1  31 ± 1
CC(=O)CC(C=O)CNC(C)=O >> C=NC(C)=O.CC(=O)CCC=O  105 ± 1  36 ± 1
CC(=O)CC(C=O)CNC(C)=O >> CC(=O)N1CC(C=O)C1.C[C]O  128 ± 2  95 ± 1
CSCC(C=O)OC(F)(F)F >> CSC/C(=C\O)OC(F)(F)F  70 ± 1  8 ± 1
CSCC(C=O)OC(F)(F)F >> C=O.CS/C=C/OC(F)(F)F  77 ± 1  30 ± 1
CSCC(C=O)OC(F)(F)F >> CSCC=C=O.OC(F)(F)F  83 ± 1  11 ± 1
CSCC(C=O)OC(F)(F)F >> C=CSC.OC(F)(F)F.[C-]#[O+]  88 ± 1  10 ± 1